Reactions found by calculation (gas phase, no zero-point energy; relative to separate molecules)

C=NCC(CCF)=[C:2]=CC=[CH2:1] → C=NC/C(CCF)=[C:2]1\C=C[CH2:1]1 (ring closure (ring of 4)): formed C1–C2; ΔE = -3 ± 1 kcal/mol, activation energy 38 ± 1 kcal/mol

C=CC=[C:1]=C(CN=C)[CH2:2]CF → C=C/C=[CH:1]\C(CN=C)=[CH:2]/CF ([1,3] hydrogen shift): broken C2–H3; formed C1–H3; ΔE = -11 ± 1 kcal/mol, activation energy 69 ± 1 kcal/mol

C=C[CH:1]=[C:2]=C(CCF)[CH2:3][N:4]=C → C=C[CH:1]1[CH:2]=C(CCF)[CH-:3][N+:4]1=C (rearrangement): broken C3–H5; formed C1–N4, C2–H5; ΔE = 0 ± 1 kcal/mol, activation energy 98 ± 1 kcal/mol

---

Br[C:2]1=[CH:3]CCO1.CC(C)C[PH:1]C → CC(C)C[P:1](C)[C:2]1(Br)OCC[CH2:3]1 (addition): broken P1–H4; formed P1–C2, H4–C3; ΔE = -34 ± 1 kcal/mol, activation energy 42 ± 2 kcal/mol

Br[C:2]1=[CH:3]CCO1.CP[CH2:1]C(C)C → CP[CH:1](C(C)C)[CH2:3]CCO[C:2]Br (two become one): broken C1–H4, C2–C3; formed C1–C3, H4–C3; ΔE = 27 ± 1 kcal/mol, activation energy 87 ± 1 kcal/mol

---

CC1[SiH2]C(=[CH2:1])[CH2:2][CH2:3][NH:4]1 → CC([SiH2]C([CH3:1])=[CH2:2])[N:4]=[CH2:3] (rearrangement): broken C2–C3, N4–H5; formed C1–H5; ΔE = 14 ± 1 kcal/mol, activation energy 55 ± 1 kcal/mol

C=C1[SiH2]C(C)[NH:2]C[CH2:1]1 → C=C1[SiH2]C(C)[NH2+:2]C[CH-:1]1 (hydrogen shift): broken C1–H3; formed N2–H3; ΔE = 55 ± 1 kcal/mol, activation energy 65 ± 1 kcal/mol

C1CC(=[CH2:1])[SiH2:4][CH:2]([CH3:3])N1 → C(CC([CH3:1])=[SiH2:4])N[CH:2]=[CH2:3] (rearrangement): broken C2–Si4, C3–H5; formed C1–H5; ΔE = 38 ± 1 kcal/mol, activation energy 66 ± 1 kcal/mol

CC1[SiH2][C:2](=[CH2:1])CC[NH:3]1 → C[C@H]1[SiH2][C@:2]2([CH3:1])CC[N:3]12 (rearrangement): broken N3–H4; formed C1–H4, C2–N3; ΔE = 28 ± 1 kcal/mol, activation energy 96 ± 1 kcal/mol

CC1[SiH2][C:2](=[CH2:1])CC[NH:3]1 → C[C@H]1[SiH2][C@@:2]2([CH3:1])CC[N:3]12 (rearrangement): broken N3–H4; formed C1–H4, C2–N3; ΔE = 29 ± 1 kcal/mol, activation energy 97 ± 1 kcal/mol